[4+2] cycloaddition, calculated barrier and reaction energy (gas phase, no zero-point energy; relative to separate molecules; machine-learned potential)

barrier, reaction energy in kcal/mol
C=C(C)SCBr.C=NC=C=NS | CC1(SCBr)CCN=C/C1=N\S | 19.5 ± 0.8 | -59.5 ± 0.9
O=C1C(F)=C1S.PC(Cl)=C=CCl | FC1=C2O/C(=C/Cl)[C@](P)(Cl)[C@]12S | 38.7 ± 0.8 | 7.6 ± 0.8
C/C=C/N=O.C=NC#CPC | CPC1=C=NC[C@H](C)[C@H]1N=O | 18.4 ± 2.1 | -20.9 ± 0.8
BrSOC1=CC1.C=CC(=C)C=S | S=CC1=CC[C@]2(OSBr)C[C@@H]2C1 | 10.3 ± 0.9 | -80.6 ± 0.8
FC#CC1=CC1.FC1C=C1S | FC1=C=C2C[C@H]2[C@@H]2[C@@H](F)[C@]12S | 19.9 ± 0.8 | -60.0 ± 0.8
C=C(C)SCBr.C=NC=C=NS | CC1(SCBr)CN=C/C(=N\S)C1 | 22.9 ± 0.8 | -58.4 ± 0.8
C=C(C)C(=O)S.CB1C(F)=C1F | CB1[C@@]2(F)CC(C)=C(S)O[C@@]12F | 44.8 ± 2.2 | 3.3 ± 0.9
C=CN(C)N=S.Fc1ncon1 | CN(N=S)[C@H]1CN2O[C@H]1N=C2F | 33.1 ± 0.8 | 5.6 ± 0.8
C=NC(=O)Cl.CC(=S)NO | CC1(NO)OC(Cl)=NCS1 | 13.2 ± 0.7 | -8.0 ± 0.7
BrSOC1=CC1.C=CC(=C)C=S | S=CC1=CC[C@H]2C[C@@]2(OSBr)C1 | 8.6 ± 0.8 | -80.7 ± 0.8
FC#CC1=CC1.FC1C=C1S | FC1=C=C2C[C@H]2[C@@]2(S)[C@@H](F)[C@@H]12 | 19.0 ± 0.8 | -61.7 ± 0.8
C=C(C=O)CP.N=C=CC(=O)Cl | N=C1CC(CP)=COC1C(=O)Cl | 31.9 ± 0.8 | -25.1 ± 0.8